Easiest reactions found, calculated (electronic energies, gas phase; products apart; closed-shell steps only; machine-learned potential, ±4 kJ/mol)

reaction, barrier, reaction energy (kJ/mol)
C=CC(F)S/C=C/c1ccc(Cl)cc1>>C=C=CF.S=CCc1ccc(Cl)cc1,270,172